Isomers by computed energy, kcal/mol (electronic energies, gas phase; best shapes found)

CCCC1=CN[C@@H](C)[C@H]1C < CCC/C(C=N)=C(\C)CC < CCCC1=CNC1(C)CC
0.0, 6.9 ± 0.7, 22.9 ± 0.7

C=C(CO)CC=C=O < C=CC1=C(CO)CO1 < OCC12CC=C1OC2 < OC[C@@]12CO[C@@]13C[C@@H]23
0.0, 18.3 ± 0.3, 57.2 ± 0.3, 61.8 ± 0.3